Calculated reactions, lowest barriers found (gas phase, electronic energies; reactants and products apart; closed-shell steps only)

# C=C(O)SCF.NCC1CN=N1

| product | barrier (kJ/mol) | reaction energy (kJ/mol) |
|---|---|---|
| NCC1CN(CC(=O)SCF)N1 | 72 ± 4 | -112 ± 4 |
| NCC1=NN(CC(O)SCF)C1 | 179 ± 4 | -80 ± 4 |

# CCC(C)(C)C#CN

| product | barrier (kJ/mol) | reaction energy (kJ/mol) |
|---|---|---|
| C=C.CC(C)=C=CN | 242 ± 2 | 98 ± 2 |
| CC1(C)C=C(N)CC1 | 294 ± 9 | -147 ± 2 |
| CCC(C)(C)C=C=N | 310 ± 2 | -49 ± 2 |
| CCC1(C)C/C1=C\N | 374 ± 3 | 1 ± 2 |

# COC1(C[SiH3])CC1(C)C

| product | barrier (kJ/mol) | reaction energy (kJ/mol) |
|---|---|---|
| CC1(C)C/C1=C\[SiH3].CO | 283 ± 3 | 109 ± 3 |
| COC(C=C(C)C)C[SiH3] | 300 ± 3 | -30 ± 3 |
| CO/C(=C\[SiH3])C(C)(C)C | 306 ± 9 | -43 ± 3 |
| CC1(C)C=C1C[SiH3].CO | 349 ± 3 | 164 ± 3 |